Calculated relative energies of isomers, kcal/mol (electronic energies, gas phase; best shapes found; ±0.7 kcal/mol)

| isomer | energy |
|---|---|
| CCNC/C(=C/N)C(C)=O | 0.0 |
| CCNC/C(=C\N)C(C)=O | 0.7 |
| CCN1COC(C)=CC1N | 11.6 |
| CCNCOC(C)=C=CN | 39.6 |

---

| isomer | energy |
|---|---|
| C=NC(=O)C(=O)SC=O | 0.0 |
| O=CSN1CC(=O)C1=O | 1.6 |
| O=CSOC1=NCC1=O | 27.5 |
| O=C1CN(OC=S)C1=O | 43.6 |

---

| isomer | energy |
|---|---|
| C[N+]1=C(Br)OC2=NCC=C[C-]21 | 0.0 |
| C/N=C(\Br)OC1=C=CCC=N1 | 36.9 |
| C/N=C(\Br)OC1=NCCC#C1 | 43.6 |

---

| isomer | energy |
|---|---|
| CC(C)C(=N)C(C)(O)O | 0.0 |
| CC(=O)C(NO)C(C)C | 38.1 |
| C/C(O)=C(/NO)C(C)C | 45.8 |